Calculated reactions (gas phase, electronic energies; relative to separate molecules; closed-shell steps only; machine-learned potential)

From NC1CCOCC1
- C1=CCOCC1.N: Ea = 76 ± 1 kcal/mol
- [NH3+]C1[CH-]COCC1: Ea = 78 ± 1 kcal/mol
- C=CC(N)CCO: Ea = 82 ± 1 kcal/mol
- CCC(N)CC=O: Ea = 91 ± 2 kcal/mol
- CCOCCC=N: Ea = 103 ± 1 kcal/mol
- N=C1CCOCC1.[H][H]: Ea = 108 ± 1 kcal/mol
- NCC1CCOC1: Ea = 126 ± 1 kcal/mol

From BC.CC(C)C1=CC(=O)OC1=O
- CBOC1OC(=O)C=C1C(C)C: Ea = 5 ± 1 kcal/mol
- BOC(=O)/C(=C\C(C)=O)C(C)C: Ea = 35 ± 1 kcal/mol

From O[C@@H]1N[C@H](S)CO1
- O[C@@H]1[NH2+][C@H]([S-])CO1: Ea = 34 ± 1 kcal/mol
- O.SC1COC=N1: Ea = 51 ± 1 kcal/mol
- O/C=N/C(S)CO: Ea = 60 ± 1 kcal/mol

From CC(=O)O.O=C1C=C(O)C(=O)O1
- CC(=O)OC1(O)OC(=O)C=C1O: Ea = 14 ± 1 kcal/mol
- CC(=O)OC1(O)CC(=O)OC1=O: Ea = 30 ± 1 kcal/mol

From C#N.NC(=O)C1=CC(=O)OC1=O
- NC1=C2C(=O)OC(=O)C2N=CO1: Ea = 28 ± 1 kcal/mol
- N=COC1=C=C(C(N)=O)C(=O)O1: Ea = 67 ± 1 kcal/mol
- NC(=O)C1=C2OC=NC1C(=O)O2: Ea = 69 ± 1 kcal/mol
- NC(=O)C12C=C(OC=N1)OC2=O: Ea = 73 ± 1 kcal/mol

From C#CC(Br)CC.N#CCC#N
- C=C(N=C=CC#N)C(Br)CC: Ea = 37 ± 1 kcal/mol
- CCC(Br)=C=C/N=C/CC#N: Ea = 43 ± 1 kcal/mol
- CC[C@@H](Br)/C=C/C1=N[C@@H]1C#N: Ea = 51 ± 2 kcal/mol

From C=C[C@@H](CCC)[C@@H](C)N
- C/C=C/CCC.CC=N: Ea = 53 ± 1 kcal/mol
- C=CC(C=C)CCC.N: Ea = 73 ± 1 kcal/mol
- CCCC1[C@@H](C)N[C@@H]1C: Ea = 77 ± 1 kcal/mol
- C.C=CC(C=N)CCC: Ea = 87 ± 2 kcal/mol
- C[C@H]1CC[C@H]([C@@H](C)N)C1: Ea = 106 ± 1 kcal/mol

From C=CC=C.O=C1C=C(C(F)F)C(=O)O1
- O=C1OC(=O)[C@@]2(C(F)F)CC=CC[C@@H]12: Ea = 15 ± 1 kcal/mol
- O=C1C=C(C(F)F)C2(CC=CCO2)O1: Ea = 30 ± 1 kcal/mol
- C=C=CC[C@@H]1C(=O)OC(=O)[C@H]1C(F)F: Ea = 35 ± 1 kcal/mol
- C=C=CCC1(O)OC(=O)C=C1C(F)F: Ea = 46 ± 1 kcal/mol
- O=C1/C=C(/C(F)F)C(=O)C/C=C\CO1: Ea = 53 ± 1 kcal/mol
- C=CC(=C)C1(C(F)F)C=C(O)OC1=O: Ea = 95 ± 1 kcal/mol